[R]CC(=O)OC(C)=O with phosphine (addition): computed barriers for 5 substituents R (gas phase, no zero-point energy; relative to separate molecules; lowest routes found; ±0.8 kcal/mol)

R = 2-thienyl: CC(=O)OC(=O)Cc1cccs1.P → CC(O)(P)OC(=O)Cc1cccs1

| R | barrier (kcal/mol) | reaction energy (kcal/mol) |
|---|---|---|
| H | 44.8 | -7.4 |
| isopropyl | 45.1 | -7.9 |
| 2-thienyl | 45.8 | -7.0 |
| 2-oxopropyl | 47.3 | -6.3 |
| hydroxy | 47.3 | -4.5 |